Loss of water, calculated barrier and reaction energy (gas phase, electronic energies; products apart, ions in contact; closed-shell steps only; machine-learned potential)

barrier, reaction energy in eV
C/C(=N/O)C1C[OH+]1>>C1[NH+]=C1C1CO1.O  1.61 ± 0.02  -0.45 ± 0.02
C/C(CCN)=C(/N)O>>CC(=C=N)CCN.O  2.81 ± 0.02  1.07 ± 0.02
CC(=O)CC(O)P>>CC(=O)/C=C/P.O  2.92 ± 0.02  0.48 ± 0.02
CC(=O)C(O)(S)N(C)N>>CC(=O)C(=S)N(C)N.O  1.59 ± 0.03  0.08 ± 0.03
CC(=O)CC(O)P>>CC(=O)CC=P.O  2.12 ± 0.02  0.54 ± 0.02
C=C(O)[C@](C)(Cl)C[C@](C)(F)Cl>>C#C[C@](C)(Cl)C[C@](C)(F)Cl.O  3.54 ± 0.03  1.35 ± 0.03
CC=C=CC(C)(O)CC>>CC=C=C/C(C)=C/C.O  3.16 ± 0.02  0.46 ± 0.02
CO/C(=C/N)N(C)O>>C/N=C(\C=N)OC.O  1.34 ± 0.03  -1.49 ± 0.02
C#CC(C)[S+]1[BH2-]C(N)(O)C1>>C#CC(C)[S+]1[BH2-]C(=N)C1.O  2.35 ± 0.03  0.61 ± 0.03
CC(O)(F)C1CC1>>CC(F)=C1CC1.O  3.71 ± 0.02  1.48 ± 0.02